Computed reactions, easiest found (gas phase, no zero-point energy; reactants and products apart; closed-shell steps only)

Start: C=N[C@@]1(C)CO[C@@H](N)C(=C)S1

| product | reaction energy (eV) | barrier (eV) |
|---|---|---|
| C=NC(C)(C=O)S/C(C)=C/N | +0.16 ± 0.03 | 2.24 ± 0.03 |
| C=NC(=C)COC(N)C(=C)S | +0.90 ± 0.03 | 2.33 ± 0.04 |
| C=NC(=C)COC(N)C(C)=S | +0.83 ± 0.03 | 2.35 ± 0.04 |
| C/C1=N/CCC(=S)C(N)OC1 | +0.08 ± 0.03 | 2.39 ± 0.04 |
| C=C1S[C@]2(C)CO[C@H]1NCN2 | -0.29 ± 0.03 | 2.47 ± 0.03 |
| C=NC(C)(CN)SC(=C)C=O | +0.38 ± 0.03 | 3.30 ± 0.03 |

Start: NCOC(N)=S.PCC1CCC1

| product | reaction energy (eV) | barrier (eV) |
|---|---|---|
| NCOC(N)(S)PCC1CCC1 | +0.41 ± 0.04 | 2.59 ± 0.04 |
| NC=S.NCOPCC1CCC1 | +0.05 ± 0.04 | 3.37 ± 0.04 |
| CCC(CP)CNCOC(N)=S | -0.72 ± 0.04 | 4.04 ± 0.09 |

Start: C=CCC(=C)/C=C/B(O)O

| product | reaction energy (eV) | barrier (eV) |
|---|---|---|
| C=C=CC(CC=C)B(O)O | +0.79 ± 0.03 | 2.51 ± 0.03 |
| C#C.C=C(C)/C=C/B(O)O | +1.58 ± 0.03 | 2.98 ± 0.03 |
| C=C1CC1(C)/C=C/B(O)O | +0.75 ± 0.03 | 3.23 ± 0.09 |
| OB(O)C=C=C1CCCC1 | -0.39 ± 0.03 | 3.39 ± 0.09 |

Start: N=C1SCC1=O.NC(S)CCF

| product | reaction energy (eV) | barrier (eV) |
|---|---|---|
| N=C1SC[C@@]1(O)N[C@H](S)CCF | -0.55 ± 0.04 | 1.20 ± 0.04 |
| CSC(=N)C(=O)NC(S)CCF | -1.40 ± 0.04 | 2.04 ± 0.04 |
| CSC(=N)C(=O)SC(N)CCF | -1.13 ± 0.04 | 2.39 ± 0.04 |

Start: C=CC(=C)C(F)F

| product | reaction energy (eV) | barrier (eV) |
|---|---|---|
| FC(F)C1=CCC1 | +0.39 ± 0.02 | 1.96 ± 0.02 |
| C=CC(C)=C(F)F | +0.04 ± 0.02 | 3.77 ± 0.02 |

Start: CC1=C2COCC1CO2

| product | reaction energy (eV) | barrier (eV) |
|---|---|---|
| C=C1OCC=C1C.C=O | -1.09 ± 0.02 | 0.80 ± 0.02 |
| C[C@@]12C[C@@H]1COCC2=O | -2.03 ± 0.02 | 1.50 ± 0.09 |